Lowest calculated barriers found (gas phase, electronic energies; relative to the pair in contact; products in contact; from a machine-learned potential, ±0.04 eV)

Reactant: N#CCCN=C=S.[OH-]
Product: N#CC/C=N/[C-]=S.O
Reaction energy: -0.20 eV
Barrier: 0.08 eV

Reactant: N#CCCN=C=S.[OH-]
Product: N#CCCO.N#C[S-]
Reaction energy: -1.69 eV
Barrier: 0.66 eV

Reactant: S=C=NCOc1ccccc1.[C-]#N
Product: N#C/C([S-])=N\COc1ccccc1
Reaction energy: -0.86 eV
Barrier: 0.37 eV

Reactant: S=C=NCOc1ccccc1.[C-]#N
Product: C=O.N#C[S-].N#Cc1ccccc1
Reaction energy: -1.24 eV
Barrier: 1.33 eV

Reactant: S=C=NCOc1ccccc1.[C-]#N
Product: N#CC1C=C[CH-]C=C1OCN=C=S
Reaction energy: +1.35 eV
Barrier: 1.54 eV